Loss of methylamine: 6 computed examples (gas phase, electronic energies; products apart, ions in contact; closed-shell steps only; ±3 kJ/mol)

reaction energy in kJ/mol
- CNC(O)N(C)C(N)=S → CN.CN(C=O)C(N)=S: 14
- C=C(C)CN(CCC)NC → C=C(C)/C=N/CCC.CN: -52
- CNN1CCNCC1C → CC1CNCC=N1.CN: -17
- CN(C)CC(O)CN → CN.CN(C)CC=O: 85
- CNN1CCNCC1C → CC1=NCCNC1.CN: -28
- CC(C)=C(N)[O-] → CC#C[O-].CN: 118